Isomers, calculated energies in eV (gas phase, no zero-point energy; best shapes found; from a machine-learned potential)

C[C@@H]1OCC[C@]1(C)C(=N)N < CCC(C)(CC=O)C(=N)N < C=COCCC(C)=C(N)N
0.00, 0.18 ± 0.03, 1.15 ± 0.03

CCC1C(=N)COC1=N < CCCC(=N)COC#N < CCC1N[C]OCC1=N
0.00, 0.92 ± 0.03, 1.65 ± 0.03

CC1=NNSC(C)C1 < C=C1CC(C)SN1N < C=C(CC(C)S)N=N < CC(S)CC1=NNC1
0.00, 0.59 ± 0.02, 0.67 ± 0.02, 0.95 ± 0.02

C=C=C(F)C(=C)CC < C=C(C#CCF)CC < C=C=C=C(CC)CF < CC1(C#CCF)CC1 < CCC(C)=C=C=CF
0.00, 0.01 ± 0.02, 0.32 ± 0.02, 0.33 ± 0.02, 0.34 ± 0.02

C/C=C1/N=C(C)C=CO1 < C=CC1=NC(C)=CCO1 < C=CC(=O)/N=C(/C)C=C < C=CC1N=C(C)C=CO1 < C=C[C@@]12N[C@]1(C)C=CO2 < C=C=C1N=C(C)CCO1 < CC1=NC2=CCC1CO2
0.00, 0.05 ± 0.03, 0.18 ± 0.03, 0.32 ± 0.03, 0.98 ± 0.03, 1.11 ± 0.03, 2.43 ± 0.03

CC(=N)NCF < C/C(N)=N/CF < C=C(N)NCF < C=C([NH3+])[N-]CF < C=C([NH-])[NH2+]CF
0.00, 0.03 ± 0.02, 0.43 ± 0.02, 2.21 ± 0.02, 2.38 ± 0.02

CC(=O)C(Cc1ccc(F)cc1)C(=O)[O-] < C/C([O-])=C(/Cc1ccc(F)cc1)C(=O)O < C=C([O-])C(Cc1ccc(F)cc1)C(=O)O < C/C([O-])=C\C(=O)OCc1ccc(F)cc1
0.00, 0.16 ± 0.05, 0.66 ± 0.05, 0.84 ± 0.05

CC(Cc1ccccc1)C(=O)[O-] < C/C(Cc1ccccc1)=C(/[O-])O < C/C(Cc1ccccc1)=C(\[O-])O < CO/C([O-])=C/Cc1ccccc1 < C=C1C=CC=CC1O/C([O-])=C/C
0.00, 1.01 ± 0.02, 1.04 ± 0.02, 1.61 ± 0.02, 2.92 ± 0.02

OCN=C=C/C=C/C#CF < OC/N=C1\C=CC1C#CF < OCNC1=CC=C1C#CF
0.00, 0.19 ± 0.03, 1.37 ± 0.03

NC/C(=C\F)C(=O)F < O=C(F)C1(CF)CN1 < OC1(F)NC/C1=C\F
0.00, 0.56 ± 0.02, 1.15 ± 0.02